[2,3] sigmatropic shift, calculated (gas phase, no zero-point energy; closed-shell steps only; from a machine-learned potential)

(barrier, reaction energy; kJ/mol)
NC(/C=C/Cl)SS>>N/C=C/C(Cl)[SH]=S  98 ± 2  74 ± 2
C=C(C)CS(=O)(=O)Cl>>C=C(C)COS(=O)Cl  190 ± 3  35 ± 2
C=N[C@@H]1ON[C@]1(C)N>>CC1(N)C=NC[NH+]1[O-]  223 ± 9  -27 ± 2
N#COC1=CCCN1>>[C-]#[N+]C1CCNC1=O  227 ± 2  -98 ± 2